Substituent effects on [R]CCC#N, calculated (electronic energies, gas phase; closed-shell steps only; lowest routes found; ±0.02 eV)

R = methoxymethyl: COCCCC#N → COCCC=C=N

| R | barrier relative to R = H (eV) | reaction energy (eV) |
|---|---|---|
| fluoro | -0.11 | 1.11 |
| trifluoromethoxy | -0.10 | 1.11 |
| methylthio | -0.08 | 1.10 |
| chloromethyl | -0.07 | 1.19 |
| dimethylphosphino | -0.06 | 1.13 |
| methoxy | -0.04 | 1.16 |
| tert-butyl | -0.04 | 1.14 |
| dimethylamino | -0.04 | 1.14 |
| acetoxy | -0.04 | 1.11 |
| mercapto | -0.02 | 1.16 |
| difluoromethyl | -0.02 | 1.13 |
| hydroxy | -0.01 | 1.17 |
| methylsulfonyl | -0.01 | 1.07 |
| H | 0.00 | 1.19 |
| ethyl | 0.01 | 1.20 |
| vinyl | 0.01 | 1.18 |
| formyl | 0.01 | 1.19 |
| isopropyl | 0.01 | 1.18 |
| fluoromethyl | 0.01 | 1.20 |
| oxiranyl | 0.02 | 1.18 |
| 4-fluorophenyl | 0.02 | 1.20 |
| ethynyl | 0.02 | 1.20 |
| benzyl | 0.02 | 1.19 |
| amino | 0.02 | 1.20 |
| phenoxy | 0.03 | 1.16 |
| 2-hydroxyethyl | 0.04 | 1.19 |
| cyclopropyl | 0.04 | 1.20 |
| aminomethyl | 0.04 | 1.20 |
| methoxymethyl | 0.04 | 1.23 |
| allyl | 0.05 | 1.23 |
| carbamoyl | 0.06 | 1.16 |
| dihydroxyboryl | 0.07 | 1.26 |
| propynyl | 0.07 | 1.22 |
(R = H: 4.04 eV)